Easiest reactions found, calculated (electronic energies, gas phase; products apart; ±0.03 eV)

reaction, barrier, reaction energy (eV)
N=C(CC=O)OCC=O>>N=C(CC=O)O/C=C\O  1.52  0.14
N=C(CC=O)OCC=O>>N=C1C=COC(O)CO1  1.83  -0.03
N=C(CC=O)OCC=O>>O=C/C=C1/NC(O)CO1  2.02  -0.36
N=C(CC=O)OCC=O>>N=C1CC(O)OC=CO1  2.04  0.19
N=C(CC=O)OCC=O>>N#CCC=O.O=CCO  2.80  0.44
N=C(CC=O)OCC=O>>N=C(CC=O)O/C=C/O  3.05  0.42
N=C(CC=O)OCC=O>>C=C=O.N=C(O)CC=O  3.85  0.39